[1,2] shift of a group, calculated barrier and reaction energy (gas phase, electronic energies; closed-shell steps only)

(barrier, reaction energy; kJ/mol)
CC(N)(C#N)[N+](=O)[O-] | CC(N)(C#N)ON=O | 185 ± 2 | -6 ± 2
CSC1=NNC1C(=O)CF | CSC1(C(=O)CF)[CH-][NH+]=N1 | 194 ± 3 | 135 ± 3
CS(=O)(=O)CC(N)(C#N)[N+](=O)[O-] | CS(=O)(=O)CC(N)(C#N)ON=O | 200 ± 4 | -2 ± 4
B[C@@H](NC)[C@H](C)N | C/[NH+]=C\[BH2-]C(C)N | 72 ± 2 | -4 ± 2
CC/C(=C\ON)C(C)N | CC/C(=C\[NH2+][O-])C(C)N | 315 ± 9 | 85 ± 3
C/N=N/C[SiH3] | [CH2-]/[N+]([SiH3])=N/C | 140 ± 1 | 80 ± 1
CCC(N)(C=S)OC | CCC(=[NH2+])C([S-])OC | 119 ± 2 | 49 ± 2
CP(C)CC(N)(C#N)[N+](=O)[O-] | CP(C)CC(N)(C#N)ON=O | 159 ± 3 | -13 ± 3
C=C1N=CC/C(=C/O)C1(S)Cl | C=C1N=CC/C(=C/O)[C-]1[SH+]Cl | 139 ± 4 | 80 ± 3
C/N=N\CC(C)=O | [CH2-]/[N+](=N\C)C(C)=O | 188 ± 2 | 30 ± 2